Computed reactant, transition state and product (gas phase, no zero-point energy; from a machine-learned potential, ±0.5 kcal/mol)

C[C@@]1(S)N2C[C@@]21C → C=N/C(C)=C(/C)S

Reactant (Å):
C 0.593 -0.915 -1.520
C -0.222 -0.763 -0.265
S -1.746 -1.753 -0.281
N 0.594 -0.796 0.969
C -0.415 -0.118 1.831
C -0.093 0.471 0.531
C 0.589 1.757 0.218
H 1.546 -0.400 -1.420
H 0.053 -0.513 -2.377
H 0.783 -1.971 -1.704
H -2.393 -0.984 -1.163
H 0.031 0.339 2.705
H -1.368 -0.610 1.980
H -0.143 2.534 0.004
H 1.184 2.075 1.074
H 1.245 1.657 -0.643

Transition state (Å), 33.5 kcal/mol above it:
C 0.080 -0.237 -1.894
C -0.425 -0.501 -0.513
S -1.499 -1.862 -0.313
N 0.432 -1.104 1.458
C -0.506 -0.179 1.958
C 0.155 0.110 0.629
C 1.143 1.236 0.518
H 0.587 0.722 -1.963
H -0.747 -0.258 -2.604
H 0.776 -1.024 -2.193
H -2.271 -1.558 -1.376
H -0.132 0.562 2.663
H -1.551 -0.451 2.074
H 0.681 2.129 0.097
H 1.526 1.475 1.506
H 1.987 0.950 -0.108

Product (Å), at -21.6 kcal/mol:
C -0.005 0.108 -1.961
C -0.303 -0.378 -0.575
S -1.633 -1.542 -0.454
N 0.152 -0.483 1.804
C -1.014 -0.406 2.299
C 0.375 0.037 0.514
C 1.509 1.027 0.462
H 0.831 0.802 -1.974
H -0.876 0.610 -2.381
H 0.235 -0.730 -2.619
H -1.387 -2.132 -1.631
H -1.842 0.094 1.793
H -1.200 -0.842 3.275
H 1.140 2.036 0.276
H 2.018 1.025 1.423
H 2.236 0.783 -0.309

Changing bonds at start, saddle and product (Å; atoms numbered as listed): C2-N4 1.48, 2.23, 2.42; C5-C6 1.46, 1.51, 2.31